Calculated barriers (gas phase, no zero-point energy; relative to separate molecules; ±0.6 kcal/mol)

CCCC(=O)F.CN1CPO1
→ CCCC(F)OP1CN(C)O1: activation energy 29.8 kcal/mol  (addition)
→ CCCC(=O)CN(C)OPF: activation energy 57.2 kcal/mol

---

C#CC(C)(O)PC
→ C=C=C(C)O.C=P: activation energy 43.2 kcal/mol
→ CPC(C)=C=CO: activation energy 67.5 kcal/mol  ([1,3] shift of a group)
→ C#CC(=C)PC.O: activation energy 68.2 kcal/mol  (loss of water)
→ C=C1OC1(C)PC: activation energy 75.4 kcal/mol
→ C#C.CPC(C)=O: activation energy 75.8 kcal/mol  (loss of acetylene)
→ C#CC(C)=O.CP: activation energy 82.4 kcal/mol
→ C.C#CC(=O)PC: activation energy 91.5 kcal/mol  (loss of methane)

---

CC1(C)CCC(O)S1
→ CC(C)(S)CCC=O: activation energy 47.1 kcal/mol
→ CC1(C)CC=CS1.O: activation energy 66.3 kcal/mol  (loss of water)
→ C=C(C)CCC(O)S: activation energy 67.4 kcal/mol
→ CC(C)=CCC(O)S: activation energy 73.4 kcal/mol
→ CC(C)(S)C/C=C\O: activation energy 75.4 kcal/mol
→ CC1(C)CCC(=O)S1.[H][H]: activation energy 90.3 kcal/mol  (loss of hydrogen)
→ CCC(C)(C)SC=O: activation energy 90.7 kcal/mol